Lowest calculated barriers found (electronic energies, gas phase; reactants and products apart; closed-shell steps only; ±3 kJ/mol)

Start: C=C(C)C(=S)C(=O)CO
  C=C(C)C1(S)OCC1=O   reaction energy 57 kJ/mol; barrier 197 kJ/mol
  CC1COCC(=O)C1=S   reaction energy -9 kJ/mol; barrier 242 kJ/mol
  CC1(C)OCC(=O)C1=S   reaction energy -27 kJ/mol; barrier 252 kJ/mol
  CC(C)=C1SOCC1=O   reaction energy 7 kJ/mol; barrier 308 kJ/mol
Start: C=CC1=CNC1.COC(F)=C=O
  CO[C@]1(F)C(=O)C[C@@H]1C1=CNC1   reaction energy -199 kJ/mol; barrier 18 kJ/mol
  C/C=C1/CNC1COC(F)=C=O   reaction energy -106 kJ/mol; barrier 232 kJ/mol
Start: COCCC(N)(N)CO
  COCCC(=N)CO.N   reaction energy 45 kJ/mol; barrier 264 kJ/mol
  COC/C=C(/N)CO.N   reaction energy 70 kJ/mol; barrier 282 kJ/mol
  COCCC(N)([NH3+])[CH-]O   reaction energy 265 kJ/mol; barrier 293 kJ/mol
  COCCCC(N)(N)O   reaction energy -42 kJ/mol; barrier 367 kJ/mol
  CNC(N)(CO)CCO   reaction energy -11 kJ/mol; barrier 416 kJ/mol
Start: CC([O-])(O)Cc1ccccc1
  CC(O)(O)Cc1[c-]cccc1   reaction energy 83 kJ/mol; barrier 85 kJ/mol
  CC(O)(O)[CH-]c1ccccc1   reaction energy 65 kJ/mol; barrier 174 kJ/mol
  [CH2-]C(O)(O)Cc1ccccc1   reaction energy 135 kJ/mol; barrier 202 kJ/mol
  CC(O)(O)Cc1c[c-]ccc1   reaction energy 148 kJ/mol; barrier 315 kJ/mol
  CC1(O)C[C-]2C=CC(C=C2)O1   reaction energy 306 kJ/mol; barrier 325 kJ/mol